Computed reactions, easiest found (gas phase, no zero-point energy; relative to separate molecules)

**CP(C)C=O.c1c[nH]cn1**
* CP(C)[C@H]1O[C@@H]2C=N[C@H]1N2, ΔE = 10.1 ± 0.7 kcal/mol, Ea = 28.4 ± 0.7 kcal/mol
* CP(C=O)CC1CN=CN1, ΔE = -1.1 ± 0.7 kcal/mol, Ea = 91.7 ± 2.1 kcal/mol